[R]NC(C(=O)O)C(F)F (loss of water): calculated barriers against R (gas phase, no zero-point energy; closed-shell steps only; lowest routes found; from a machine-learned potential, ±0.7 kcal/mol)

R = trimethylsilyl: C[Si](C)(C)NC(C(=O)O)C(F)F → C[Si](C)(C)NC(=C=O)C(F)F.O

barrier, kcal/mol
O=C(O)C(N[SiH3])C(F)F → O.O=C=C(N[SiH3])C(F)F: 77
C[Si](C)(C)NC(C(=O)O)C(F)F → C[Si](C)(C)NC(=C=O)C(F)F.O: 79
O=C(O)C(NCCO)C(F)F → O.O=C=C(NCCO)C(F)F: 82
CNC(C(=O)O)C(F)F → CNC(=C=O)C(F)F.O: 85
NC(C(=O)O)C(F)F → NC(=C=O)C(F)F.O: 85